Computed reactions, easiest found (gas phase, no zero-point energy; reactants and products apart; closed-shell steps only)

CP(O)CO.NC=C=NCF

| product | barrier (kcal/mol) | reaction energy (kcal/mol) |
|---|---|---|
| CP(CO)OC(N)/C=N/CF | 33.5 ± 0.8 | -30.0 ± 0.8 |
| CP(O)CO/C(CN)=N\CF | 41.4 ± 0.8 | -34.6 ± 0.8 |
| CP(O)COC(N)/C=N\CF | 46.4 ± 0.8 | -26.8 ± 0.8 |
| C/C(=C\N)N(CF)P(O)CO | 59.0 ± 0.8 | -43.5 ± 0.8 |

* * *

C=C[C@H](OS)N(C)O[C@H](C)O

| product | barrier (kcal/mol) | reaction energy (kcal/mol) |
|---|---|---|
| C=CC(OS)N(C)O.CC=O | 51.7 ± 0.8 | +16.6 ± 0.8 |

* * *

NCC1=COO1

| product | barrier (kcal/mol) | reaction energy (kcal/mol) |
|---|---|---|
| NCC(=O)C=O | 12.8 ± 2.1 | -85.6 ± 0.4 |
| [O-]/C=C1/C[NH2+]O1 | 36.6 ± 2.0 | +25.0 ± 0.5 |

* * *

NC(S)=C=CCN1OS1.NSC1=CP1Cl

| product | barrier (kcal/mol) | reaction energy (kcal/mol) |
|---|---|---|
| NS[C@H]1[C@H](/C(=C/CN2OS2)C(N)=S)P1Cl | 14.1 ± 1.1 | -59.9 ± 1.1 |
| NSC1(/C(=C\CN2OS2)C(N)=S)CP1Cl | 19.2 ± 1.1 | -61.4 ± 1.1 |
| NS[C@]1([C@](N)(S)C#CCN2OS2)CP1Cl | 28.9 ± 1.1 | -23.9 ± 1.1 |
| NS[C@H]1[C@H](NC(S)=C=CCN2OS2)P1Cl | 43.7 ± 1.1 | -21.1 ± 1.1 |

* * *

CO[C@]1(S)C=C(C)[C@@H](F)CC1

| product | barrier (kcal/mol) | reaction energy (kcal/mol) |
|---|---|---|
| CC1=CC(=S)CCC1F.CO | 38.5 ± 0.8 | +8.5 ± 0.8 |
| C=C1C=C(OC)CCC1F.S | 54.9 ± 0.8 | +13.7 ± 0.8 |
| CO[C@@]12CC[C@H](F)[C@@H](C)[C@@H]1S2 | 58.3 ± 0.8 | -2.6 ± 0.8 |
| CC1=C(F)CCC(S)=C1.CO | 64.3 ± 0.8 | +14.2 ± 0.8 |
| CC1=CC(S)=CCC1F.CO | 67.0 ± 0.8 | +15.2 ± 0.8 |

* * *

C/C=C/N=C1\CC=CO1

| product | barrier (kcal/mol) | reaction energy (kcal/mol) |
|---|---|---|
| C[C@H]1C=N[C@@]12CC=CO2 | 42.2 ± 0.7 | +13.2 ± 0.6 |
| CC/C=N/c1ccco1 | 57.2 ± 0.6 | -10.2 ± 0.6 |
| C/C=C/N=C=CCC=O | 65.5 ± 0.6 | +19.8 ± 0.7 |
| C/C=C/N1[C@H]2C=CO[C@H]21 | 67.8 ± 2.1 | +29.3 ± 0.6 |
| C=COC1=CC(C)C=N1 | 94.5 ± 2.1 | +7.7 ± 0.6 |

* * *

N/C=C(/S)C1CC(=S)O1

| product | barrier (kcal/mol) | reaction energy (kcal/mol) |
|---|---|---|
| N=C/C(S)=C\CC(=O)S | 16.4 ± 0.7 | -10.8 ± 0.6 |
| [NH2+]=C/C(S)=C/CC([O-])=S | 18.8 ± 0.7 | +17.6 ± 0.8 |
| N=C/C(S)=C\CC(O)=S | 19.3 ± 0.8 | -9.7 ± 0.6 |
| C=C=S.N/C=C(/S)C=O | 38.8 ± 0.7 | +15.5 ± 0.6 |
| N/C=C1/SC(=S)CC1O | 52.1 ± 0.6 | -17.8 ± 0.7 |
| CC(=S)O/C=C(\S)C=N | 56.8 ± 0.7 | +2.1 ± 0.6 |
| NCC(=S)C1CC(=S)O1 | 61.0 ± 0.6 | +5.3 ± 0.6 |

* * *

CC[C@H](C)[C@@H](C)C#N

| product | barrier (kcal/mol) | reaction energy (kcal/mol) |
|---|---|---|
| C/C=C/C.CC=C=N | 71.4 ± 0.6 | +49.9 ± 0.6 |
| C=CCC.CC=C=N | 72.7 ± 0.6 | +52.4 ± 0.6 |

* * *

NC1(N)CC1(F)C=O

| product | barrier (kcal/mol) | reaction energy (kcal/mol) |
|---|---|---|
| N=C(N)C/C(F)=C\O | 7.3 ± 0.6 | -16.2 ± 0.6 |
| CC(N)(N)C(F)=C=O | 61.9 ± 0.6 | +5.2 ± 0.6 |
| N[C@]12C[C@@]1(F)[C@@H](O)N2 | 62.1 ± 0.6 | +20.0 ± 0.6 |

* * *

C[C@@H]1C[C@@H](SS)C1

| product | barrier (kcal/mol) | reaction energy (kcal/mol) |
|---|---|---|
| CC1C=CC1.SS | 62.9 ± 0.5 | +30.6 ± 0.5 |
| CC1C[CH-][S+](S)C1 | 63.3 ± 0.5 | +20.4 ± 0.5 |

* * *

CSC(C)(N)C(=S)CN

| product | barrier (kcal/mol) | reaction energy (kcal/mol) |
|---|---|---|
| CS[C@](C)(N)[C@@]1(S)CN1 | 40.8 ± 0.6 | +10.9 ± 0.6 |
| CSC(C)(N)/C(S)=C\N | 57.0 ± 0.6 | -3.5 ± 0.6 |
| CSC(C)=N.NC[C]S | 65.5 ± 0.6 | +60.0 ± 0.6 |
| C=C(N)SC.NCC=S | 72.2 ± 0.6 | +24.1 ± 0.6 |

* * *

BC(=C)SC.FCOCS

| product | barrier (kcal/mol) | reaction energy (kcal/mol) |
|---|---|---|
| C=C(BF)SC.COCS | 11.5 ± 0.7 | -46.7 ± 0.7 |
| C[S+]1[BH2-]C1CSCOCF | 35.2 ± 0.7 | -26.9 ± 0.7 |
| C[S+]1[BH2-]C1CC(S)OCF | 70.5 ± 0.7 | -32.4 ± 0.7 |